Easiest reactions found, calculated (gas phase, no zero-point energy; products apart, ions in contact; closed-shell steps only; machine-learned potential)

product, barrier, reaction energy (kJ/mol)

From C[C@@H]1C=NC[C@H]1C(=O)O
C[C@@H]1C=[NH+]C[C@H]1C(=O)[O-]	205 ± 3	+141 ± 3  ([1,5] hydrogen shift)
C=N[C@@H]1OC(O)=C[C@@H]1C	283 ± 3	+149 ± 3  ([3,3] sigmatropic shift)
C=C/C=N\CC=C(O)O	306 ± 3	+169 ± 3
CC1C=NCC1=C(O)O	319 ± 3	+107 ± 3  ([1,3] hydrogen shift)
C[C@@H]1[C]NC[C@H]1C(=O)O	323 ± 3	+135 ± 3  ([1,2] hydrogen shift)
CC1C=NCC1.O=C=O	323 ± 3	-16 ± 3  (loss of carbon dioxide)
C[C@H]1[C@H]2C=N[C@@H]1C2(O)O	339 ± 3	+192 ± 3
C.O=C(O)C1C=CN=C1	352 ± 3	+90 ± 3  (loss of methane)
C[C@H]1[C@H]2C=N[C@@H]1O[C@H]2O	380 ± 3	+115 ± 3

From COCSS
C=S=S.CO	161 ± 1	+99 ± 2  (loss of methanol)
COC[SH]=S	197 ± 1	+97 ± 2  ([1,2] hydrogen shift)
C=S.COS	275 ± 2	+178 ± 2
CSSCO	302 ± 8	-45 ± 2
C=O.CSS	314 ± 1	+41 ± 2  (loss of formaldehyde)

From CC1=C(O)C(C)(C)OC1
C=C(C)/C(O)=C(/C)CO	283 ± 2	+61 ± 2
CC1COC(C)(C)C1=O	283 ± 2	-45 ± 2
C.Cc1coc(C)c1O	303 ± 2	+28 ± 2  (loss of methane)
CC(=C=O)COC(C)C	365 ± 2	+63 ± 2

From FC1=C[C@@H]2[C@@H](F)O[C@@H]2C1
FC1=CC=CC1.O=CF	245 ± 3	+5 ± 3  (retro-[2+2] cycloaddition)
O[C@H](F)[C@@H]1C=CC(F)=C1	278 ± 3	-37 ± 3
F.FC1=CC2=COC2C1	286 ± 3	+183 ± 3  (loss of hydrogen fluoride)
O=CC/C(F)=C\C=C\F	290 ± 3	+35 ± 3
F[C@H]1C=CO[C@H](F)C=C1	312 ± 3	+27 ± 3
F[C@@H]1C=CO[C@H](F)C=C1	315 ± 3	+31 ± 3

From C=NC(F)(Br)CC
CC/C(F)=N\CBr	132 ± 2	-21 ± 2  ([1,3] shift of a group)
Br.C=N/C(F)=C/C	211 ± 2	+75 ± 2  (loss of hydrogen bromide)
CC/C(Br)=N/CF	249 ± 2	-21 ± 2  ([1,3] shift of a group)
C/N=C(\F)Br.C=C	251 ± 2	+117 ± 2  (loss of ethylene)

From OC[Br+]CC1CC1
BrCC1CC1.C=[OH+]	53 ± 2	+16 ± 2  (dissociation)